Calculated reactions, lowest barriers found (gas phase, electronic energies; reactants and products apart)

C/C=C/C(N)=O.CCC(N)NP

| product | barrier (kJ/mol) | reaction energy (kJ/mol) | kind |
|---|---|---|---|
| C/C=C/[C@@H](N)OPN[C@@H](N)CC | 222 ± 4 | -36 ± 4 | addition |

NC=C1NC=CN1

| product | barrier (kJ/mol) | reaction energy (kJ/mol) | kind |
|---|---|---|---|
| NCc1ncc[nH]1 | 209 ± 2 | -117 ± 2 | [1,3] hydrogen shift |
| N=Cc1ncc[nH]1.[H][H] | 236 ± 2 | -5 ± 2 | loss of hydrogen |
| N/C=C1\[N-]CC=[NH+]1 | 289 ± 2 | 136 ± 9 | [1,2] hydrogen shift |
| N/C=C1\[N-]C=C[NH2+]1 | 310 ± 2 | 148 ± 2 | hydrogen shift |

CCC#CN=O.FC1(Cl)C=CC1

| product | barrier (kJ/mol) | reaction energy (kJ/mol) | kind |
|---|---|---|---|
| CCC1=C=[N+]([O-])[C@@H]2C[C@@](F)(Cl)[C@H]12 | 67 ± 4 | -119 ± 4 | [3+2] cycloaddition |
| CCC1=C=NO[C@@H]2C[C@@](F)(Cl)[C@H]12 | 79 ± 4 | -158 ± 4 | [4+2] cycloaddition |
| CC/C(C#N)=C/CC(F)(Cl)C=O | 93 ± 4 | -509 ± 4 |  |

C=C/C=C\CC(C=S)CN

| product | barrier (kJ/mol) | reaction energy (kJ/mol) | kind |
|---|---|---|---|
| CC1C=CCC(CN)=CS1 | 159 ± 3 | -68 ± 3 |  |
| NC[C@@H](C=S)C[C@@H]1C=CC1 | 214 ± 3 | 50 ± 3 | ring closure (ring of 4) |
| C=CC1CCC(CN)=CS1 | 231 ± 3 | -78 ± 3 |  |

C#CC(=C)OCN=C

| product | barrier (kJ/mol) | reaction energy (kJ/mol) | kind |
|---|---|---|---|
| C#CC(=O)CCN=C | 111 ± 2 | -69 ± 2 | [3,3] sigmatropic shift |
| C#CC1(C)C=NCO1 | 368 ± 2 | -92 ± 2 |  |

NC1(F)OC1=O.O=C/C=C1/CS1

| product | barrier (kJ/mol) | reaction energy (kJ/mol) | kind |
|---|---|---|---|
| N[C@@]1(F)O[C@]1(O)[C@@H](C=O)C1=CS1 | 188 ± 4 | 50 ± 4 | addition |